Calculated reactions, lowest barriers found (gas phase, electronic energies; relative to separate molecules; products apart, ions in contact; closed-shell steps only)

Reactions of CC[C@@]1(C)C[C@@H](Cl)O1

| product | barrier (kJ/mol) | reaction energy (kJ/mol) |
|---|---|---|
| C=C(C)CC.O=CCl | 206 ± 2 | 33 ± 2 |

* * *

Reactions of C=NCSCF.CCC(N)CBr

| product | barrier (kJ/mol) | reaction energy (kJ/mol) |
|---|---|---|
| C=C(CC)[NH2+]CNCSCF.[Br-] | 161 ± 4 | -56 ± 4 |

* * *

Reactions of C[BH2-]O/C(CC)=[O+]\C

| product | barrier (kJ/mol) | reaction energy (kJ/mol) |
|---|---|---|
| CBOC(CC)OC | 58 ± 2 | -107 ± 2 |
| C.CBOC(=O)CC | 225 ± 3 | -147 ± 2 |
| C[BH2-][OH+]/C(=C/C)OC | 327 ± 2 | 138 ± 2 |
| BC.CC=C=O.CO | 361 ± 2 | 236 ± 2 |

* * *

Reactions of O=C=C1SC2CN12

| product | barrier (kJ/mol) | reaction energy (kJ/mol) |
|---|---|---|
| O=C=C1[N-]CC=[S+]1 | 55 ± 2 | -7 ± 9 |
| C=CN=C=S.[C-]#[O+] | 113 ± 9 | -233 ± 2 |

* * *

Reactions of C=NN(C=O)CBr

| product | barrier (kJ/mol) | reaction energy (kJ/mol) |
|---|---|---|
| Br.C=NN=C.[C-]#[O+] | 218 ± 2 | 120 ± 2 |
| C#N.O/C=N/CBr | 218 ± 2 | -3 ± 2 |
| O=CC/N=N/CBr | 261 ± 2 | 75 ± 2 |
| C#N.O/C=N\CBr | 261 ± 2 | 0 ± 2 |
| C=N/N=C/OCBr | 307 ± 2 | 71 ± 2 |
| C=[N+]=[N-].O=CCBr | 328 ± 2 | 132 ± 2 |

* * *

Reactions of CC(N)C(C)(C)C(N)=C=O

| product | barrier (kJ/mol) | reaction energy (kJ/mol) |
|---|---|---|
| CC1(C)C(=N)[C@@H](O)C[C@@H]1N | 212 ± 3 | -85 ± 3 |
| C.CC(C)(C=N)C(N)=C=O | 360 ± 9 | 58 ± 3 |
| CC(C)C(N)=C=O.CC=N | 420 ± 3 | 78 ± 3 |